Easiest reactions found, calculated (gas phase, no zero-point energy; reactants and products apart; closed-shell steps only; from a machine-learned potential)

C=CC(N)C1CC1

| product | reaction energy (kcal/mol) | barrier (kcal/mol) | kind |
|---|---|---|---|
| C=CCC/C=C/N | -9.2 ± 0.5 | 64.8 ± 0.6 |  |
| C/C=C/N.C1=CC1 | +46.9 ± 0.5 | 72.1 ± 0.5 |  |
| C=CC([NH3+])[C-]1CC1 | +73.1 ± 0.5 | 74.6 ± 0.5 | [1,3] hydrogen shift |
| C[C@H]1N[C@@H]1C1CC1 | +7.6 ± 0.5 | 76.5 ± 0.5 |  |
| C[C@H]1[C@H](N)[C@H]2C[C@@H]12 | +3.1 ± 0.5 | 100.8 ± 0.5 |  |
| C=C.N=CC1CC1 | +18.5 ± 0.5 | 102.8 ± 0.5 | loss of ethylene |
| N[C@H]1CC[C@@H]2C[C@@H]21 | -14.1 ± 0.5 | 105.9 ± 0.5 |  |

C#CC(O)SC.C#CC(S)Cl

| product | reaction energy (kcal/mol) | barrier (kcal/mol) | kind |
|---|---|---|---|
| CSC(O)/C=C/C=C=C(S)Cl | -50.2 ± 0.8 | 29.1 ± 0.8 | addition |
| CSC(O)=C=C/C=C/C(S)Cl | -51.0 ± 0.8 | 31.3 ± 0.8 | addition |
| C#C[C@H](Cl)SC(=C)[C@@H](O)SC | -40.9 ± 0.8 | 48.7 ± 0.8 | addition |

CC(=S)C(ON)C(=S)CF

| product | reaction energy (kcal/mol) | barrier (kcal/mol) | kind |
|---|---|---|---|
| CC(=S)C(=O)C(=S)CF.N | -32.5 ± 0.7 | 46.4 ± 0.7 | loss of ammonia |
| CC1SSC(CF)=C1ON | -17.3 ± 0.8 | 48.6 ± 2.1 |  |
| C/C(S)=C(\ON)C(=S)CF | -0.4 ± 0.7 | 54.3 ± 0.7 | [1,3] hydrogen shift |
| C[C@H]1SS/C(=C/F)[C@H]1ON | -14.9 ± 0.7 | 55.6 ± 0.7 |  |